Loss of water: 6 computed examples (electronic energies, gas phase; products apart; closed-shell steps only; ±3 kJ/mol)

reaction energy, barrier in kJ/mol
CC1C=C(O)PCC1 | CC1C=C=PCC1.O | 187 | 289
COC1=CN(O)SC1 | COc1cnsc1.O | -204 | 150
CN1C[C@@](O)(Br)[C@@H]1F | CN1C=C(Br)C1F.O | 107 | 369
C=NC(O)=C=C(C)C(C)C | C=NC#CC(=C)C(C)C.O | 78 | 302
CN[C@@H](O)[C@](C)(S)CO | C/N=C/C(C)(S)CO.O | 37 | 241
OCOSOCPCO | C=PCOSOCO.O | 56 | 253